Easiest reactions found, calculated (electronic energies, gas phase; relative to separate molecules; products apart, ions in contact; closed-shell steps only; machine-learned potential)

CC(=O)CN(C(=O)O)C(F)F
- CC1(O)CN(C(F)F)C(=O)O1: barrier 40.9 ± 0.8 kcal/mol; ΔE = -2.7 ± 0.8 kcal/mol
- CC(=O)CNC(F)F.O=C=O: barrier 46.4 ± 0.8 kcal/mol; ΔE = -1.2 ± 0.8 kcal/mol  (loss of carbon dioxide)
- C/C(O)=C\N(C(=O)O)C(F)F: barrier 66.0 ± 0.8 kcal/mol; ΔE = 12.1 ± 0.8 kcal/mol  ([1,3] hydrogen shift)
- C=C(O)CN(C(=O)O)C(F)F: barrier 70.1 ± 0.8 kcal/mol; ΔE = 11.8 ± 0.8 kcal/mol  ([1,3] hydrogen shift)
- C=C(C)O.O=C(O)N=C(F)F: barrier 84.1 ± 0.8 kcal/mol; ΔE = 35.7 ± 0.8 kcal/mol
- C=C=O.CN(C(=O)O)C(F)F: barrier 91.4 ± 0.8 kcal/mol; ΔE = 27.5 ± 0.8 kcal/mol  (loss of ketene)
- C.O=C=CN(C(=O)O)C(F)F: barrier 96.6 ± 0.8 kcal/mol; ΔE = 32.9 ± 0.8 kcal/mol  (loss of methane)

CC1(CCl)OC1=[NH2+]
- CC([CH+]Cl)C(N)=O: barrier 20.1 ± 0.5 kcal/mol; ΔE = 7.3 ± 0.5 kcal/mol
- CC1(Cl)COC1=[NH2+]: barrier 22.9 ± 0.5 kcal/mol; ΔE = -14.4 ± 0.5 kcal/mol
- CC(N)(C#[O+])CCl: barrier 24.3 ± 0.5 kcal/mol; ΔE = 2.3 ± 0.5 kcal/mol
- C/C(CCl)=[O+]/[C]N: barrier 48.6 ± 0.5 kcal/mol; ΔE = 29.5 ± 0.5 kcal/mol  (ring opening)
- C/C(CCl)=[O+]\[C]N: barrier 49.5 ± 0.5 kcal/mol; ΔE = 29.8 ± 0.5 kcal/mol  (ring opening)
- CC(CCl)C1=[NH+]O1: barrier 98.3 ± 2.1 kcal/mol; ΔE = 66.3 ± 0.5 kcal/mol

B/C(C(=C)S)=C(\P)CC
- CC/C(P)=C1/[BH-]2[SH+]C21C: barrier 32.0 ± 0.6 kcal/mol; ΔE = 8.5 ± 0.7 kcal/mol
- BC(/C(P)=C\C)=C(/C)S: barrier 35.2 ± 0.6 kcal/mol; ΔE = -6.2 ± 0.6 kcal/mol  ([1,5] hydrogen shift)
- B/C(C(C)=S)=C(\P)CC: barrier 54.5 ± 0.7 kcal/mol; ΔE = -4.7 ± 0.6 kcal/mol  ([1,3] hydrogen shift)
- BC(=C=C)C(=P)CC.S: barrier 56.1 ± 0.6 kcal/mol; ΔE = 27.2 ± 0.6 kcal/mol  (loss of hydrogen sulfide)
- B/C(C(=P)CC)=C(\C)S: barrier 65.8 ± 0.7 kcal/mol; ΔE = -7.8 ± 0.6 kcal/mol  ([1,5] hydrogen shift)

CN(C)N(Oc1ccccc1)C(=O)O
- C=NC.OC(O)=NOc1ccccc1: barrier 53.4 ± 1.0 kcal/mol; ΔE = 8.9 ± 1.0 kcal/mol

CC[C@@H]1C[C@H](O)[C@]2(C)O[C@H]12
- CC[C@@H]1C[C@H](O)[C@H](C)C1=O: barrier 66.2 ± 2.0 kcal/mol; ΔE = -19.7 ± 0.4 kcal/mol

C=CN(C(=O)O)C1CC1
- C/C=N\C1CC1.O=C=O: barrier 56.2 ± 0.6 kcal/mol; ΔE = -0.7 ± 0.6 kcal/mol  (loss of carbon dioxide)
- C=CCN(C=C)C(=O)O: barrier 68.5 ± 0.6 kcal/mol; ΔE = -6.1 ± 0.6 kcal/mol
- C/C=N/C(=O)O.C1=CC1: barrier 75.5 ± 0.6 kcal/mol; ΔE = 50.5 ± 0.6 kcal/mol

O=C1C=CN=N1.OCNP1CC1
- OCN(P1CC1)C1(O)C=CN=N1: barrier 31.3 ± 0.9 kcal/mol; ΔE = -13.5 ± 0.8 kcal/mol  (addition)
- O=C1CC(N(CO)P2CC2)N=N1: barrier 33.2 ± 0.9 kcal/mol; ΔE = -24.9 ± 0.8 kcal/mol  (addition)

CC(S)NS.ClC#CN1C=NO1
- CC(S)[NH+]=S.[O-]/N=C\N=C=CCl: barrier 24.8 ± 0.8 kcal/mol; ΔE = -42.8 ± 2.2 kcal/mol
- C[C@@H](NS)S[C@H](Cl)c1ncno1: barrier 28.5 ± 0.9 kcal/mol; ΔE = -130.8 ± 0.8 kcal/mol